Easiest reactions found, calculated (gas phase, electronic energies; reactants and products apart; closed-shell steps only)

From CC(C)=CN=N.O=C1C2OP12

| product | barrier (kcal/mol) | reaction energy (kcal/mol) |
|---|---|---|
| CC(C)=CN1NC(=O)C2OP21 | 6.6 ± 0.8 | -72.6 ± 0.8 |

From BSC(S)N(C)C(C)C

| product | barrier (kcal/mol) | reaction energy (kcal/mol) |
|---|---|---|
| BSC([S-])[NH+](C)C(C)C | 27.2 ± 0.7 | 13.9 ± 0.6 |

From CC1(C)OC12CC(=S)C2

| product | barrier (kcal/mol) | reaction energy (kcal/mol) |
|---|---|---|
| C=C1CC(=O)C(C)(C)S1 | 42.7 ± 0.6 | -39.9 ± 0.6 |
| CC(C)(O)C1=CC(=S)C1 | 57.9 ± 0.6 | -9.6 ± 0.6 |
| C=C(C)C1(O)CC(=S)C1 | 58.4 ± 0.6 | -6.7 ± 0.6 |
| C=C1CC(=S)C(C)(C)O1 | 67.0 ± 0.6 | -26.2 ± 0.6 |

From CCP(C)C=O.O=CC1=COO1

| product | barrier (kcal/mol) | reaction energy (kcal/mol) |
|---|---|---|
| CCP(C)[C@@H]1OC=C2OO[C@@H]2O1 | 21.7 ± 0.8 | -3.0 ± 0.8 |
| CCP(C)C(=O)O/C=C1\COO1 | 39.4 ± 0.8 | -27.4 ± 0.8 |

From C[C@@H](S)[C@@H]1CC=C(N)C1

| product | barrier (kcal/mol) | reaction energy (kcal/mol) |
|---|---|---|
| C=CC1CC=C(N)C1.S | 70.0 ± 0.6 | 23.0 ± 0.6 |
| CC=S.NC1=CCCC1 | 78.6 ± 0.7 | 24.0 ± 0.6 |
| C.NC1=CCC(C=S)C1 | 89.2 ± 2.1 | 19.9 ± 0.6 |
| C=C/C(N)=C\CC(C)S | 91.4 ± 0.6 | 16.8 ± 0.6 |

From CN[C@@H]1COP[C@@H]1OC

| product | barrier (kcal/mol) | reaction energy (kcal/mol) |
|---|---|---|
| CNC1C=POC1.CO | 55.2 ± 0.6 | 9.6 ± 0.6 |
| C=C(NC)C(OC)PO | 81.0 ± 0.6 | -0.2 ± 0.6 |
| CN[C@H](C=O)[C@H](P)OC | 86.9 ± 0.6 | 19.4 ± 0.6 |
| C[NH2+][C-]1COPC1OC | 97.7 ± 0.7 | 46.5 ± 0.6 |

From CC1(C)CNCC=C1O

| product | barrier (kcal/mol) | reaction energy (kcal/mol) |
|---|---|---|
| CC1(C)CNCCC1=O | 58.7 ± 0.7 | -10.6 ± 0.6 |
| C=CC(O)=C(C)C.C=N | 60.1 ± 0.6 | 36.0 ± 0.6 |
| C=CC(O)C(C)(C)C=N | 82.0 ± 0.7 | 14.7 ± 0.6 |
| C=NCCC(O)=C(C)C | 82.8 ± 2.1 | 14.5 ± 0.6 |
| C.CC1=C(O)C=CNC1 | 83.7 ± 0.6 | 13.9 ± 0.6 |
| CC(C)CNCC=C=O | 91.6 ± 0.6 | 16.3 ± 0.6 |
| C=NC/C=C(/O)C(C)C | 106.9 ± 0.6 | 19.0 ± 0.6 |

From C[C@@H]1CN[C@H]2C[C@]1(C)CN2

| product | barrier (kcal/mol) | reaction energy (kcal/mol) |
|---|---|---|
| C[C@H](CN)[C@]1(C)CC=NC1 | 57.1 ± 0.7 | 10.0 ± 0.7 |
| C[C@@H]1CN=CC[C@]1(C)CN | 62.0 ± 0.7 | 6.8 ± 0.7 |
| CC1CNC=NCC1(C)C | 88.4 ± 0.7 | 6.0 ± 0.7 |
| C=N[C@H]1C[C@@](C)(CC)CN1 | 111.3 ± 0.7 | 15.5 ± 0.7 |
| C=CCN[C@H]1C[C@H](C)CN1 | 112.7 ± 0.7 | 22.6 ± 0.7 |
| C=C1CNC(NCCC)C1 | 112.9 ± 0.7 | 21.1 ± 0.7 |
| C=N[C@@H]1C[C@@H](C)[C@H](C)CN1 | 115.5 ± 0.7 | 10.8 ± 0.7 |

From C[C@@H]1C[C@@]2(C)[C@H](N)N12

| product | barrier (kcal/mol) | reaction energy (kcal/mol) |
|---|---|---|
| CC1=NC(C)(CN)C1 | 52.4 ± 0.6 | -16.2 ± 0.6 |
| C[C@@H]1C[C@@](C)(C=N)N1 | 57.0 ± 0.6 | -13.8 ± 0.6 |

From C=C=CCC#N.CN(C)C

| product | barrier (kcal/mol) | reaction energy (kcal/mol) |
|---|---|---|
| CN(C)CC/C=C\CC#N | 41.6 ± 0.7 | -35.3 ± 0.7 |
| C=C=CCC=N.[CH]N(C)C | 65.9 ± 0.7 | 49.2 ± 0.7 |

From C=CC(O)=C=N

| product | barrier (kcal/mol) | reaction energy (kcal/mol) |
|---|---|---|
| N=C1CC=C1O | 27.6 ± 0.5 | -12.1 ± 0.4 |
| C/C=C(/O)C#N | 33.0 ± 0.5 | -31.2 ± 0.4 |
| C=CC(=O)C=N | 46.1 ± 0.5 | -22.1 ± 0.4 |
| C/C=C(\[O-])C#[NH+] | 46.4 ± 0.5 | 16.0 ± 0.5 |
| C=CC1(O)C=N1 | 61.9 ± 0.4 | 8.6 ± 0.4 |

From C=N/C(=C\S)CC(C)N

| product | barrier (kcal/mol) | reaction energy (kcal/mol) |
|---|---|---|
| C/N=C(\C=S)CC(C)N | 33.9 ± 0.6 | 0.3 ± 0.6 |
| C[C@@H](N)CC1=NC[C@H]1S | 42.5 ± 0.6 | 0.9 ± 0.6 |
| C=NC(=C)CS.CC=N | 53.2 ± 0.6 | 20.9 ± 0.6 |
| C=CC/C(=C/S)N=C.N | 77.8 ± 0.6 | 16.0 ± 0.6 |